Ring opening, calculated (electronic energies, gas phase; from a machine-learned potential)

(barrier, reaction energy; kcal/mol)
BrC1(C2CC2)CN=N1>>C=N/N=C(\Br)C1CC1  41.4 ± 0.6  -13.0 ± 0.6
C[C@H]1C(Cl)=C[C@H]1C>>C/C=C\C(Cl)=C\C  36.4 ± 0.5  -7.2 ± 0.5
C=C1C(=O)C1N>>C=C=C([O-])C=[NH2+]  7.7 ± 0.4  -2.1 ± 0.5
CC1=C(O)C(N)(P)O1>>CC(=O)/C(O)=C(/N)P  7.8 ± 0.6  -35.3 ± 0.6
CC1(CS)CC(N)=C1F>>C=C(N)/C(F)=C(\C)CS  37.7 ± 0.6  -6.1 ± 0.6
O=C1ONC2=C1C2>>C=C1[C]NOC1=O  4.7 ± 0.6  -36.6 ± 0.5
O=C(F)C1C=CC1>>C=C/C=C/C(=O)F  32.1 ± 0.6  -13.8 ± 0.5
O=C(F)C1=CNC=C=N1>>N#C/C=[NH+]\C=C=C([O-])F  39.7 ± 2.1  24.2 ± 2.1
CC1=CC(PO)C1>>C=C(C)/C=C\PO  33.3 ± 0.6  -6.2 ± 0.5
O=C(F)C1C=CC1>>C=C/C=C\C(=O)F  32.9 ± 0.7  -12.5 ± 0.5
C=C=NC1=CCC1>>C=C=NC(=C)C=C  36.7 ± 0.5  -8.0 ± 0.5
CC1=CC2=NC[C@H]1[C@H]2C(O)=S>>C=NC1=CC(C)=CC1C(O)=S  21.0 ± 0.8  -60.5 ± 0.8
CC1(O)NN=CC1=C=O>>C/C(O)=[NH+]/N=C\C#C[O-]  35.3 ± 0.7  19.0 ± 0.7
CN1[C@H]2N=C[C@]21Cl>>Cn1cncc1Cl  26.1 ± 2.1  -75.8 ± 0.5
NN1N2OC(=C=O)N12>>N[N+]1=NOC(=C=O)[N-]1  5.5 ± 0.6  -45.1 ± 0.6
C=C1C(=C=S)C1(N)O>>C=C(C#C[S-])C(=[NH2+])O  1.6 ± 0.6  -19.8 ± 0.6